Isomers, calculated energies in kcal/mol (electronic energies, gas phase; best shapes found; machine-learned potential)

isomer,energy
C[C@@H]1O[C@H]2CC[C@H](C2)[C@H]1Br,0.0
C/C=C\CCC(Br)C(C)=O,16.0 ± 0.7
C=C[C@H]1CC[C@@H](Br)[C@H](C)O1,16.6 ± 0.7
C=CCCCC(Br)C(C)=O,16.8 ± 0.7
C=C[C@H](O)CC[C@@H](Br)C=C,32.0 ± 0.7
C=C=CCC[C@@H](Br)[C@H](C)O,40.5 ± 0.7

---

isomer,energy
CNCCC1CSN(C)S1,0.0
C=C(CCNC)SN(C)S,16.8 ± 0.7
CNCC/C(C)=[S+]/N(C)[S-],35.2 ± 0.7

---

isomer,energy
C=C(O)/C=C/C(C)O,0.0
CC(=O)C[C@H]1O[C@@H]1C,1.1 ± 0.3
C=CC(O)CC(=C)O,3.1 ± 0.3
C=C(O)C[C@H]1O[C@@H]1C,10.7 ± 0.3

---

isomer,energy
O=C1CC/C(=C\O)C1F,0.0
C=C(C=O)C(F)C(C)=O,3.7 ± 0.6
C[C@H]1OCC(=C=O)[C@H]1F,10.5 ± 0.6
C=C1O[C@H](O)C(=C)[C@@H]1F,14.3 ± 0.7
C=C(O)C(F)C(=C)C=O,14.8 ± 0.6
C[C@]12OC=C(CO1)[C@H]2F,61.0 ± 0.7

---

isomer,energy
CN1CCCC(C=O)=P1,0.0
CN1CCC=C(C=O)P1,11.7 ± 0.6
O/C=C1/PN2CCC1C2,14.6 ± 0.6
CN1CCC=C2COP21,22.5 ± 0.6
C=[N+]1CCC/C(=C\[O-])P1,38.7 ± 0.6
C=[N+]1CCC/C(=C/[O-])P1,44.4 ± 0.6
C[N+]1=PC(C[O-])=CCC1,65.7 ± 2.1

---

isomer,energy
C[C@H](O)[C@@H]1CN=CS1,0.0
CC(O)/C=C\N=C/S,19.7 ± 0.6
C=C(/N=C\S)C(C)O,20.2 ± 0.6
C/C(O)=C\C/N=C\S,20.4 ± 0.6
C[C@H](O)[C@@H]1CN1C=S,28.8 ± 0.6

---

isomer,energy
CC1NC(O)=C(C#N)O1,0.0
CC1NC(=O)C(=C=N)O1,2.8 ± 0.6
C/C=[O+]\[C-](C#N)C(=N)O,37.4 ± 0.6

---

isomer,energy
C=C(O/C=C/CN)SSC,0.0
C=C(OCC1CN1)SSC,10.1 ± 0.7
C=C(OC/C=[NH+]\[CH2-])SSC,29.3 ± 0.7

---

isomer,energy
CN([SiH2]O)C(=O)Cl,0.0
C/N=C(\Cl)O[SiH2]O,4.9 ± 0.5
CO/C(Cl)=N/[SiH2]O,20.2 ± 0.5
CC(=O)N(Cl)[SiH2]O,23.6 ± 0.5
C[NH+]([SiH2][O-])C(=O)Cl,45.8 ± 0.5

---

isomer,energy
CC(C)=C(S)C(=O)ON,0.0
CC(C)=C1SNOC1O,18.7 ± 0.6
C=C(C)C(=S)C(O)ON,20.3 ± 0.6